Loss of nitrogen, calculated (gas phase, no zero-point energy; products apart; from a machine-learned potential, ±0.7 kcal/mol)

reaction energy in kcal/mol
N=NP(S)OC(O)=C=CNO | N#N.ONC=C=C(O)OPS | -47.7
C=C[C@H]1CCC[C@@H](C(=O)N=[N+]=[N-])C1 | C=C[C@H]1CCC[C@@H](N=C=O)C1.N#N | -54.6
[N-]=[N+]=NC(=O)[C@H]1CCC[C@H]([N+](=O)[O-])C1 | N#N.O=C=N[C@H]1CCC[C@H]([N+](=O)[O-])C1 | -54.0
[N-]=[N+]=C[C@H]1CCC[C@H](F)C1 | C=C1CCCC(F)C1.N#N | -49.0
CS[C@H]1CCC[C@H](C(=O)N=[N+]=[N-])C1 | CS[C@H]1CCC[C@H](N=C=O)C1.N#N | -54.2
[N-]=[N+]=N[C@H]1CCC[C@@H](Br)C1 | N#N.N=C1CCCC(Br)C1 | -53.1
[N-]=[N+]=N[C@H]1CCC[C@H](Br)C1 | BrC1CCCC=NC1.N#N | -40.0
[N-]=[N+]=N[C@H]1CCC[C@H](F)C1 | N#N.N=C1CCCC(F)C1 | -52.7
[N-]=[N+]=N[C@H]1CCC[C@H](Br)C1 | BrC1CC=NCCC1.N#N | -39.8
[N-]=[N+]=N[C@H]1CCC[C@H](F)C1 | FC1CC=NCCC1.N#N | -39.8